Calculated start, saddle point and product (gas phase, electronic energies; from a machine-learned potential, ±0.6 kcal/mol)

N#C[C@]1(C(=O)Cl)C[C@@H]1O → N=C=C(CC=O)C(=O)Cl

Reactant (Å):
N -1.75 -1.85 -1.12
C -1.06 -1.22 -0.44
C -0.17 -0.35 0.27
C 0.40 -0.73 1.58
O 1.05 0.01 2.25
Cl 0.10 -2.39 2.06
C -0.35 1.16 0.01
C 0.78 0.49 -0.64
O 0.84 0.24 -1.99
H -0.15 1.79 0.87
H -1.21 1.41 -0.59
H 1.76 0.63 -0.22
H -0.04 0.03 -2.33

Transition state (Å), 28 kcal/mol above it:
N -0.49 -2.27 -0.52
C 0.05 -1.25 -0.83
C 0.53 -0.00 -0.56
C 0.49 1.13 -1.45
O 0.69 2.27 -1.15
Cl 0.13 0.67 -3.13
C 0.72 0.18 0.95
C -0.75 0.13 1.12
O -1.42 -0.92 1.31
H 1.26 -0.64 1.41
H 1.15 1.15 1.16
H -1.29 1.07 0.96
H -1.15 -1.81 0.42

Product (Å), at 2 kcal/mol:
N -0.04 -2.47 -1.26
C 0.06 -1.32 -0.89
C 0.32 -0.09 -0.46
C 0.32 1.03 -1.38
O 0.50 2.17 -1.06
Cl 0.01 0.61 -3.08
C 0.56 0.18 1.01
C -0.71 0.64 1.67
O -1.20 0.08 2.62
H 0.93 -0.70 1.52
H 1.30 0.98 1.08
H -1.19 1.52 1.22
H -0.95 -2.91 -1.32

Changing bonds at start, saddle and product (Å; atoms numbered as listed): C3-C8 1.56, 2.12, 2.48; O9-H13 0.96, 1.28, 4.96; N1-H13 2.82, 1.24, 1.01


CSCNC(C)(C)C=O → C=NC(C)(C)C=O.CS (loss of methanethiol)

Reactant (Å):
C 1.60 2.61 0.21
S 0.10 2.76 1.20
C -0.36 1.02 1.28
N -0.89 0.53 0.02
C -0.58 -0.84 -0.35
C 0.91 -1.22 -0.29
C -1.40 -1.82 0.49
C -0.96 -1.01 -1.81
O -1.08 -0.09 -2.59
H 1.38 2.22 -0.79
H 2.33 1.97 0.71
H 2.01 3.61 0.11
H -1.12 0.97 2.06
H 0.51 0.46 1.62
H -0.70 1.15 -0.75
H 1.25 -1.29 0.74
H 1.08 -2.19 -0.76
H 1.51 -0.48 -0.82
H -2.46 -1.61 0.39
H -1.12 -1.72 1.54
H -1.20 -2.85 0.19
H -1.07 -2.05 -2.14

Transition state (Å), 50 kcal/mol above it:
C 1.18 2.72 -0.79
S -0.10 3.30 0.38
C -0.43 0.73 1.73
N -0.71 0.35 0.53
C -0.37 -0.93 -0.07
C 1.08 -1.32 0.21
C -1.34 -2.01 0.42
C -0.56 -0.80 -1.57
O -1.02 0.17 -2.11
H 0.77 2.05 -1.55
H 2.00 2.21 -0.27
H 1.60 3.57 -1.31
H -0.75 1.72 2.02
H 0.11 0.07 2.39
H -1.05 1.14 -0.07
H 1.22 -1.55 1.27
H 1.33 -2.21 -0.36
H 1.75 -0.51 -0.07
H -2.37 -1.72 0.23
H -1.21 -2.17 1.49
H -1.14 -2.96 -0.09
H -0.27 -1.69 -2.14

Product (Å), at 16 kcal/mol:
C 0.74 3.04 -1.56
S -0.65 3.55 -0.52
C -0.42 0.41 2.00
N -0.43 0.28 0.74
C -0.19 -1.04 0.17
C 1.26 -1.46 0.38
C -1.15 -2.10 0.71
C -0.42 -0.97 -1.34
O -0.75 0.01 -1.95
H 0.40 2.41 -2.37
H 1.49 2.52 -0.97
H 1.19 3.95 -1.96
H -0.57 1.40 2.41
H -0.26 -0.41 2.70
H -0.99 2.30 -0.17
H 1.46 -1.61 1.44
H 1.47 -2.39 -0.15
H 1.94 -0.69 0.01
H -2.18 -1.77 0.64
H -0.93 -2.32 1.76
H -1.04 -3.03 0.15
H -0.24 -1.93 -1.85

Bond lengths, start to saddle to product (Å; atoms in order): S2-C3 1.80, 2.92, 4.03; N4-H15 1.01, 1.04, 2.29; S2-H15 2.65, 2.40, 1.34